Computed reactions, easiest found (electronic energies, gas phase; products apart; closed-shell steps only; from a machine-learned potential)

product, reaction energy, barrier (kcal/mol)

C[C@]1(O)C(N=O)=C(Cl)C[C@H]1O
C[C@@]12O[C@@](Cl)(C[C@H]1O)/C2=N/O	10.8 ± 0.8	55.2 ± 2.2
CC1=C(N=O)C(Cl)=CC1O.O	21.3 ± 2.1	56.8 ± 0.8  (loss of water)
C[C@]1(O)/C(=N\O)[C@]2(Cl)C[C@H]1O2	10.2 ± 0.8	73.7 ± 2.2
C=C1C(N=O)=C(Cl)CC1O.O	17.4 ± 0.8	75.7 ± 0.8  (loss of water)
C=C(Cl)[C@@H](N=O)[C@](C)(O)C=O	17.1 ± 0.8	78.1 ± 0.8
C[C@@]12O[C@@](Cl)(C[C@H]1O)[C@H]2N=O	19.8 ± 0.8	86.1 ± 0.8
C.O=NC1=C(Cl)CC(O)C1=O	15.0 ± 2.1	90.5 ± 0.8  (loss of methane)
CC(O)/C(N=O)=C(/Cl)CC=O	16.8 ± 2.1	98.8 ± 2.1